Isomers, calculated energies in kcal/mol (gas phase, electronic energies; best shapes found; from a machine-learned potential, ±0.6 kcal/mol)

isomer,energy
C=CCC(=C)/C(C)=N/C,0.0
C=CC/C(C)=C(\C)N=C,1.4
C=CCC(=C)C(=C)NC,3.3
C=CCC1(C)C/C1=N\C,19.5
CN1CCCC2(C)C=C12,29.2
CC1=C2CCC(C1)N2C,32.6

isomer,energy
CCN/N=C(/C)C#N,0.0
CC/N=N/C(C)C#N,5.7
C=C(C#N)NNCC,13.1
CCN=C=C(C)N=N,29.9

isomer,energy
CC(C)=C([SiH3])C(C)Br,0.0
CC(C)/C([SiH3])=C\CBr,2.9
C[C@H](Br)[C@H]1[SiH2]C1(C)C,11.0

isomer,energy
CCC1(OC)SCC1=O,0.0
C/C=C(/OC)C(=O)CS,6.0
C=C/C(OC)=C(\O)CS,15.9
C/C=C(/OC)C1(O)CS1,17.2

isomer,energy
C=N/C(C)=C(\N)C(C)CC,0.0
CCC(C)C(=N)/C(C)=N\C,2.2
C=[NH+][C-](C)/C(N)=C(\C)CC,27.1
C=C([N-]C)C(=[NH2+])C(C)CC,30.1

isomer,energy
CCC(=S)C(C)Br,0.0
CC[C@H]1S[C@@]1(C)Br,0.9
CC/C(S)=C(/C)Br,2.1
CC/C(S)=C\CBr,3.9